CC#CCCl with 11 partners: lowest computed barriers found (gas phase, electronic energies; relative to separate molecules; from a machine-learned potential, ±0.7 kcal/mol)

| partner | products | barrier (kcal/mol) | reaction energy (kcal/mol) |
|---|---|---|---|
| cyclopentadiene | CC1=C(CCl)[C@@H]2C=C[C@H]1C2 | 20 | -35 |
| methylenetrimethylphosphorane | CC1=C(CCl)CP1(C)(C)C | 22 | -27 |
| 1-methoxybutadiene | COC1C=CCC(C)=C1CCl | 25 | -55 |
| vinyl alcohol | C/C(=C\CCl)CC=O | 26 | -43 |
| 2-methoxybutadiene | COC1=CCC(C)=C(CCl)C1 | 26 | -60 |
| phosphoric acid | C/C=C(\CCl)OP(=O)(O)O | 27 | -27 |
| furan | CC1=C(CCl)[C@@H]2C=C[C@H]1O2 | 27 | -15 |
| pyrrole | CC1=C(CCl)[C@@H]2C=C[C@H]1N2 | 30 | -7 |
| 1,3-butadiene | C=CC(C)C(C)=C=CCl | 34 | -22 |
| hydrogen chloride | C/C(Cl)=C\CCl | 40 | -30 |
| methanol | C/C=C(\CCl)OC | 48 | -32 |